Calculated relative energies of isomers, kcal/mol (gas phase, electronic energies; best shapes found; ±0.5 kcal/mol)

CC(Br)C(=O)F < CC(F)C(=O)Br < CC(=O)C(F)Br < C=C(O)C(F)Br < C/C(O)=C(\F)Br < C[C@@]1(F)O[C@@H]1Br < C[C@@]1(Br)O[C@@H]1F < C/C(=C\F)OBr
0.0, 8.4, 15.1, 25.6, 26.6, 32.6, 33.9, 61.0

---

COC1(OC)CCCC(C(=O)O)C1 < COC(CCC(=O)O)(OC)C1CC1 < COC(CC=C(O)O)(OC)C1CC1
0.0, 28.1, 47.9

---

C[C@@H]1SCC[C@]1(C)S < CCSC(C)C(C)=S < CCSCCC(C)=S < CCS/C(C)=C(\C)S < C=C(S)C(C)SCC
0.0, 14.1, 16.3, 16.4, 19.6

---

CO[C@@](O)(CO)[C@@H]1C[C@@H]1C < C=CCC(CO)(OC)OC < C/C=C/C(CO)(OC)OC < COC(CO)(OC)C1CC1
0.0, 4.3, 5.5, 8.6

---

[SiH3]N1CNCOC1 < C=NCNCO[SiH3] < C=NCN([SiH3])CO < C=NCOCN[SiH3] < [CH2-][N+](=[SiH2])CNCO < [CH]N([SiH3])CNCO
0.0, 2.0, 8.6, 12.8, 42.2, 48.3

---

COC1=CC[C@H](C)[C@]1(C)Br < CCC1(Br)CCC=C1OC < C#C[C@@H](OC)[C@@](C)(Br)CC
0.0, 1.2, 38.1